Isomers by computed energy, kcal/mol (electronic energies, gas phase; best shapes found; from a machine-learned potential)

isomer,energy
CCSC(C)=O,0.0
CCOC(C)=S,11.9 ± 0.4
C=C(S)OCC,29.0 ± 0.4
CC1(S)CCO1,29.9 ± 0.4

isomer,energy
C=C[Si@](C)(OP)[C@@H](C)C#CBr,0.0
C[C@@H](C#CBr)[Si@]1(C)C[C@@H]1OP,55.7 ± 0.8
C=[Si]([C@H](C)OP)[C@@H](C)C#CBr,70.8 ± 0.8
CC(C#CBr)[Si-](C)C/C=[O+]/P,99.8 ± 2.1

isomer,energy
N#C[C@@]12CCNC1=NC[C@@H]2S,0.0
C=N[C@@H]1NCC[C@@]1(C#N)C=S,28.9 ± 0.8
S=CC1=C=NC/N=C\NCC1,37.0 ± 0.8
C=N/C=[NH+]\CC/C(C#N)=C\[S-],40.1 ± 0.9
C=CNC(N=C)C(=C=N)C=S,56.4 ± 0.8
C=N[C@@H]1N2CC[C@]1(C=S)C2=N,59.3 ± 0.8

isomer,energy
C#CC[Si](C)(C#N)CC,0.0
C=C=CC1=N[Si]1(C)CC,34.5 ± 0.6
CC[Si]1(C)C=C=CN=C1,35.8 ± 0.6
CC[Si]1(C)CC#CC1=N,55.1 ± 0.6

isomer,energy
OCc1ccc(Cl)cc1,0.0
OC=C1C=CC(Cl)C=C1,21.5 ± 0.6
Cl[C@H]1C=C[C@]2(C=C1)CO2,41.5 ± 0.7

isomer,energy
CCCOC(O)=S,0.0
O=C(S)CCCO,1.9 ± 0.5
OC1(S)CCCO1,4.7 ± 0.5
OCCCC(O)=S,4.7 ± 0.5